Easiest reactions found, calculated (gas phase, no zero-point energy; products apart; ±0.7 kcal/mol)

C=C[C@@H](F)[C@@](C)(Br)OCC

| product | reaction energy (kcal/mol) | barrier (kcal/mol) |
|---|---|---|
| Br.C=CC(F)C(=C)OCC | 21.1 | 31.7 |
| C=C[C@@](F)(Br)[C@@H](C)OCC | 3.1 | 65.4 |
| C=C=CC(C)(Br)OCC.F | 22.9 | 70.8 |
| C=CC(F)C(=C)Br.CCO | 24.2 | 81.4 |
| C[C@H]1[C@@H](F)[C@@](C)(Br)O[C@@H]1C | -23.6 | 90.3 |
| CCO[C@@]1(Br)CCC[C@H]1F | -17.8 | 103.6 |